Loss of water, calculated barrier and reaction energy (gas phase, no zero-point energy; products apart; closed-shell steps only; ±0.5 kcal/mol)

barrier, reaction energy in kcal/mol
- N[C@H](O)[C@@]1(O)CN1 → N=CC1(O)CN1.O: 60, 15
- C/C=C(/C)CC(C)(O)O → C=C(O)C/C(C)=C\C.O: 70, 21
- CN(C)C(N)(O)NCN → CN(C)C(=N)NCN.O: 34, 4
- CO[C@H](C)[C@@](C)(O)[C@@H](C)O → C=C[C@](C)(O)[C@@H](C)OC.O: 73, 18
- C/C=C(/C)CC(C)(O)O → C/C=C(C)\C=C(\C)O.O: 64, 15
- OC1CNCSC1 → C1=CNCSC1.O: 83, 12
- CC(O)/C(O)=C\N → C/C=C(\O)C=N.O: 41, 6
- C=CC[C@H]1O[C@@H]1CO → C=CCC1OC1=C.O: 84, 19
- C=C(C=O)C(C)O → C=CC(=C)C=O.O: 77, 14
- CC(C)(C)C(S)=C=CO → C#CC(=S)C(C)(C)C.O: 47, 11
- C=NC#CC(=C)O → C#CC#CN=C.O: 82, 27
- COC(=S)[C@](C)(O)[C@@H](C)O → C=CC(C)(O)C(=S)OC.O: 79, 20
- C[C@H]1O[C@@H]1CCO → C=C[C@H]1O[C@@H]1C.O: 74, 13
- O[C@]12CCC[C@@H]1SNC=C2F → FC1=CNSC2CCC=C12.O: 65, 7
- OC[C@H]1O[C@@H]1C(F)F → C=C1OC1C(F)F.O: 85, 20